Calculated reactions, lowest barriers found (gas phase, no zero-point energy; reactants and products apart; closed-shell steps only)

From CCC(C)(/C=C/[SiH3])OC
1. C=O.CC/C(C)=C\C[SiH3]; Ea = 195 ± 3 kJ/mol, energy change +43 ± 3 kJ/mol  (loss of formaldehyde)
2. C=O.CC/C(C)=C/C[SiH3]; Ea = 196 ± 3 kJ/mol, energy change +43 ± 3 kJ/mol  (loss of formaldehyde)
3. C=C.CO/C(C)=C/C[SiH3]; Ea = 254 ± 3 kJ/mol, energy change +112 ± 3 kJ/mol  (loss of ethylene)
4. C/C=C(C)\C=C\[SiH3].CO; Ea = 280 ± 3 kJ/mol, energy change +53 ± 3 kJ/mol  (loss of methanol)
5. CC/C(C)=C/C=[SiH2].CO; Ea = 353 ± 3 kJ/mol, energy change +131 ± 3 kJ/mol  (loss of methanol)

From C=C(C)NO.N=CC(=O)CF
1. C/C(CC(O)(C=N)CF)=N\O; Ea = 47 ± 3 kJ/mol, energy change -132 ± 3 kJ/mol  (addition)
2. C=C(C)NOC(O)(C=N)CF; Ea = 152 ± 3 kJ/mol, energy change -68 ± 3 kJ/mol  (addition)
3. CC(C)(NO)O/C(C=N)=C/F; Ea = 180 ± 3 kJ/mol, energy change -33 ± 3 kJ/mol  (addition)

From CN(N)CCP
1. CN1CCPN1.[H][H]; Ea = 286 ± 2 kJ/mol, energy change +43 ± 2 kJ/mol  (loss of hydrogen)
2. C=NCCP.N; Ea = 305 ± 2 kJ/mol, energy change -39 ± 2 kJ/mol  (loss of ammonia)
3. C/N=C/CP.N; Ea = 310 ± 2 kJ/mol, energy change -58 ± 2 kJ/mol  (loss of ammonia)
4. NCNCCP; Ea = 408 ± 9 kJ/mol, energy change -86 ± 2 kJ/mol

From COCSC(C)=C=C=O
1. CC#CC=O.COC=S; Ea = 184 ± 3 kJ/mol, energy change +61 ± 3 kJ/mol
2. COCC(=C=O)C(C)=S; Ea = 185 ± 3 kJ/mol, energy change -80 ± 3 kJ/mol  ([1,3] shift of a group)
3. C=S.CC#CC(=O)OC; Ea = 213 ± 3 kJ/mol, energy change +41 ± 3 kJ/mol
4. C=S.COC(C)=C=C=O; Ea = 241 ± 3 kJ/mol, energy change +103 ± 3 kJ/mol
5. C=O.CC(=S)C(C)=C=O; Ea = 303 ± 3 kJ/mol, energy change -46 ± 3 kJ/mol  (loss of formaldehyde)
6. COC1SC(C)=CC1=O; Ea = 387 ± 3 kJ/mol, energy change -150 ± 3 kJ/mol

From C/C=C/[C@]1(C)NO[C@@H]1C
1. C/C=C/C(C)=N.CC=O; Ea = 168 ± 9 kJ/mol, energy change -152 ± 3 kJ/mol  (retro-[2+2] cycloaddition)
2. C=CC(C)(/C=C/C)NO; Ea = 264 ± 3 kJ/mol, energy change -14 ± 3 kJ/mol

From CC1=NO[C@]2([BH2-][NH2+]C2)[C@H](Cl)C1
1. CC1=N[C@@]2(C[NH2+][BH2-]O2)[C@H](Cl)C1; Ea = 233 ± 3 kJ/mol, energy change -267 ± 3 kJ/mol
2. C/C(C/C(Cl)=C1\[BH2-][NH2+]C1)=N/O; Ea = 331 ± 3 kJ/mol, energy change +47 ± 3 kJ/mol
3. C[NH2+][BH2-]C1=C(Cl)CC(C)=NO1; Ea = 343 ± 3 kJ/mol, energy change -14 ± 3 kJ/mol